Computed activation energies (gas phase, no zero-point energy; closed-shell steps only; machine-learned potential)

Reactant: CC/C=C(\N)C=S
Product: CC/C=C(\[NH-])C=[SH+]
Barrier: 231 ± 9 kJ/mol

Reactant: CC/C=C(\N)C=S
Product: C/C=C/C(N)=C\S
Barrier: 232 ± 2 kJ/mol

Reactant: CC/C=C(\N)C=S
Product: CC/C=C1\NC1S
Barrier: 291 ± 9 kJ/mol

Reactant: CC/C=C(\N)C=S
Product: CCCC(=N)C=S
Barrier: 312 ± 2 kJ/mol

Reactant: CC/C=C(\N)C=S
Product: CC/C=C(\[NH3+])[C-]=S
Barrier: 321 ± 9 kJ/mol

Reactant: CO[C@H](OCN)O[C@@H](C)N
Product: CC=N.COC(O)OCN
Barrier: 194 ± 3 kJ/mol